Calculated reactions and barriers (gas phase, electronic energies; reactants and products apart; closed-shell steps only)

reactant: C=[N:1][O:2][S:3]/C(CC)=N\C
product: C=[N:1][S:3](/C(CC)=N\C)=[O:2]
bonds: broken N1–O2; formed N1–S3
reaction energy: -97 ± 3 kJ/mol
barrier: 100 ± 9 kJ/mol

reactant: CC/C([S:3][O:2]N=[CH2:1])=[N:4]/C
product: CCC(=[S:3])[N:4](C)[CH2:1]N=[O:2]
bonds: broken O2–S3; formed C1–N4
reaction energy: -34 ± 3 kJ/mol
barrier: 172 ± 3 kJ/mol

reactant: C=NO[S:1]/[C:2](=N\C)[CH2:3]C
product: C=NO[SH:1].CN=[C:2]=[CH:3]C
bonds: broken S1–C2, C3–H4; formed S1–H4
reaction energy: +159 ± 3 kJ/mol
barrier: 256 ± 3 kJ/mol

reactant: OCN[N:1]1C=N[CH2:2][O:3][CH2:4]1
product: OCN/[N:1]=C/N=[CH2:2].[O:3]=[CH2:4]
bonds: broken N1–C4, C2–O3
reaction energy: +112 ± 3 kJ/mol
barrier: 172 ± 3 kJ/mol

reactant: C1=NCOCN1[NH:3][CH2:2][OH:1]
product: C1=NCOCN1[NH2:3].[O:1]=[CH2:2]
bonds: broken O1–H4, C2–N3; formed N3–H4
reaction energy: +78 ± 3 kJ/mol
barrier: 200 ± 3 kJ/mol

reactant: O[CH2:1][NH:2][N:3]1C=[N:4]COC1
product: C1=[N:3]COC[NH:4]1.O[CH:1]=[NH:2]
bonds: broken C1–H5, N2–N3; formed N4–H5
reaction energy: -70 ± 3 kJ/mol
barrier: 207 ± 3 kJ/mol

reactant: C1OC[N:3]=[CH:2]N1NC[OH:1]
product: C1OC[NH:3][CH:2]2N1NC[O:1]2
bonds: broken O1–H4; formed O1–C2, N3–H4
reaction energy: -3 ± 3 kJ/mol
barrier: 223 ± 3 kJ/mol

reactant: C1=NCOCN1[NH:3][CH2:2][OH:1]
product: C1=NCOCN1[N:3]=[CH2:2].[OH2:1]
bonds: broken O1–C2, N3–H4; formed O1–H4
reaction energy: +38 ± 3 kJ/mol
barrier: 246 ± 3 kJ/mol

reactant: C1OC12CN2[NH2:3].C=N/[C:1](N)=[CH:2]/N
product: C=N[C@@:1](N)([CH2:2]N)[NH:3]N1C[C@@]12CO2
bonds: broken N3–H4; formed C1–N3, C2–H4
reaction energy: -81 ± 4 kJ/mol
barrier: 213 ± 4 kJ/mol

reactant: O=C=C(CF)[CH:1]1C[CH2:3][CH2:2]1
product: O=C=C(CF)[CH2:1]C[CH:3]=[CH2:2]
bonds: broken C1–C2, C3–H4; formed C1–H4
reaction energy: -10 ± 3 kJ/mol
barrier: 299 ± 3 kJ/mol

reactant: FC[C:2](=C=[O:1])[CH:3]1CC[CH2:4]1
product: C1C[CH:4]=[CH:3]1.FC[C:2]#C[OH:1]
bonds: broken C2–C3, C4–H5; formed O1–H5
reaction energy: +259 ± 3 kJ/mol
barrier: 313 ± 3 kJ/mol

reactant: O=[C:1]=[C:2](C1CCC1)[CH2:3]F
product: F/[CH:3]=[CH:2]\C1CCC1.[O+]#[C-:1]
bonds: broken C1–C2, C3–H4; formed C2–H4
reaction energy: +4 ± 3 kJ/mol
barrier: 330 ± 3 kJ/mol

reactant: O=C=C(CF)[CH:1]1C[CH2:2][CH2:3]1
product: O=C=C(CF)[C:1](C[CH3:2])=[CH2:3]
bonds: broken C1–H4, C2–C3; formed C2–H4
reaction energy: -36 ± 3 kJ/mol
barrier: 341 ± 9 kJ/mol

reactant: O=[C:1]=[C:2](CF)C1CC[CH2:3]1
product: O=[C:1]1[C@@H:2](CF)[C@@H]2CC[C@@H:3]21
bonds: broken C3–H4; formed C1–C3, C2–H4
reaction energy: -2 ± 3 kJ/mol
barrier: 350 ± 3 kJ/mol

reactant: C=C(CC)C(C(C)=[S:2])=[CH2:1]
product: C=C(CC)C1=C(C)[S:2][CH2:1]1
bonds: formed C1–S2
reaction energy: -18 ± 3 kJ/mol
barrier: 111 ± 3 kJ/mol

reactant: C=C(CC)C(C([CH3:2])=[S:3])=[CH2:1]
product: C=C(CC)/C(=C1/[CH2:2][S:3]1)[CH3:1]
bonds: broken C2–H4; formed C1–H4, C2–S3
reaction energy: +18 ± 3 kJ/mol
barrier: 249 ± 9 kJ/mol

reactant: C=C[N:1]1C=C2C=C2[C:2]1=S
product: C=C/[N:1]=C/C1=CC1=[C:2]=S
bonds: broken N1–C2
reaction energy: +24 ± 3 kJ/mol
barrier: 133 ± 3 kJ/mol

reactant: CC(F)(BO)[OH:3].O[C:1]1=[N+:2]([SiH2-])C1
product: CC(F)(BO)[O:3][C:1]1(O)C[NH+:2]1[SiH2-]
bonds: broken O3–H4; formed C1–O3, N2–H4
reaction energy: -139 ± 3 kJ/mol
barrier: 120 ± 3 kJ/mol

reactant: C1SC1N[NH2:1].O=[C:2]1[C@@H]2[C@@H](F)[C@@H:3]21
product: O=[C:2]([C@@H]1[C@@H](F)[CH2:3]1)[NH:1]N[C@H]1CS1
bonds: broken N1–H4, C2–C3; formed N1–C2, H4–C3
reaction energy: -237 ± 3 kJ/mol
barrier: 139 ± 3 kJ/mol

reactant: N=C1[C@H](N)C[CH2:1][C@H:2]1[OH:3]
product: N=C1C(N)C[CH:1]=[CH:2]1.[OH2:3]
bonds: broken C1–H4, C2–O3; formed O3–H4
reaction energy: +40 ± 2 kJ/mol
barrier: 302 ± 2 kJ/mol

reactant: N=[C:1]1[C@H](N)CC[C@H:2]1[OH:3]
product: N=[CH:1]C(N)CC[CH:2]=[O:3]
bonds: broken C1–C2, O3–H4; formed C1–H4
reaction energy: +45 ± 2 kJ/mol
barrier: 373 ± 2 kJ/mol

reactant: N=C1[C@H](N)C[CH2:1][C@H:2]1[OH:3]
product: N=C(C(N)C[CH3:1])[CH:2]=[O:3]
bonds: broken C1–C2, O3–H4; formed C1–H4
reaction energy: +38 ± 2 kJ/mol
barrier: 375 ± 2 kJ/mol

reactant: C[C:1]1(F)N(OC[SiH3])[S:2]1
product: C/[C:1](F)=[N+](/OC[SiH3])[S-:2]
bonds: broken C1–S2
reaction energy: +14 ± 2 kJ/mol
barrier: 133 ± 2 kJ/mol

reactant: [SiH3]CON1S[C:2]1([CH3:1])[F:3]
product: [FH:3].[SiH3]CON1S[C:2]1=[CH2:1]
bonds: broken C1–H4, C2–F3; formed F3–H4
reaction energy: +103 ± 2 kJ/mol
barrier: 293 ± 2 kJ/mol

reactant: COC1=N[CH2:1]C[C:2]1(C)[CH2:3]F
product: COC1=[C:2](C)C[CH:1]=N1.F[CH3:3]
bonds: broken C1–H4, C2–C3; formed C3–H4
reaction energy: +132 ± 3 kJ/mol
barrier: 350 ± 3 kJ/mol

reactant: CO[C:1]1=[N:2]C[CH2:3]C1(C)CF
product: CO[C@:1]12[C@](C)(CF)[C@H:3]1C[NH:2]2
bonds: broken C3–H4; formed C1–C3, N2–H4
reaction energy: +198 ± 3 kJ/mol
barrier: 424 ± 3 kJ/mol

reactant: COC1=N[CH2:1][CH2:2][C:3]1(C)CF
product: COC(/N=[CH:1]\[CH3:2])=[C:3](\C)CF
bonds: broken C1–H4, C2–C3; formed C2–H4
reaction energy: +117 ± 3 kJ/mol
barrier: 437 ± 3 kJ/mol

reactant: C/[C:3](=[CH:2]/[BH2:1])[S:4]C.Cl[C@]12C[C@H]1[NH:5][O:6]2
product: C[C:3]12[CH:2]([BH2-:1][S+:4]1C)[N:5]2C1CC1(Cl)[OH:6]
bonds: broken N5–O6, N5–H7; formed B1–S4, C2–N5, C3–N5, O6–H7
reaction energy: -244 ± 4 kJ/mol
barrier: 57 ± 4 kJ/mol